Isomers by computed energy, kcal/mol (gas phase, no zero-point energy; best shapes found; from a machine-learned potential)

N=C(Cl)/C=C1/SC1=O < O=C1C([S-])=C[NH+]=C1Cl < O=C1C(=S)[C@@H]2N[C@]12Cl
0.0, 4.5 ± 2.1, 22.7 ± 0.6

C=C1O[SiH2]CC1C < C=C=C(C)C[SiH2]O < CC1=[O+][SiH-]CC1C
0.0, 18.6 ± 0.5, 38.8 ± 0.5

C=N/N=C(\SS)C(C)(S)C=O < C[C@@](S)(C=O)[C@]1(SS)CN=N1 < C[C@@]1(S)[C@@H](O)N2N=C[C@]21SS < C[C@@](S)(C=O)[C@]1(S[S-])C[NH+]=N1 < C[C@@]([S-])(C=O)[C@]1(SS)C[NH+]=N1
0.0, 9.4 ± 0.8, 23.2 ± 0.8, 24.7 ± 0.8, 36.6 ± 0.8

CC1(C)SCCCC1=O < CSC1(C)CCCC1=O < C=CC(=O)C(C)(C)SC < C=C=C(O)C(C)(C)SC
0.0, 1.2 ± 0.6, 19.8 ± 0.6, 47.0 ± 0.6